Loss of ethylene, calculated barrier (gas phase, electronic energies; closed-shell steps only; machine-learned potential, ±2 kJ/mol)

barrier in kJ/mol
CCO/C(Cl)=N/C | C=C.CNC(=O)Cl | 182
CCOC(C#COC)CC | C=C.CCOC=C=COC | 246
CCN1N=C[SiH]1C | C=C.C[SiH]1CN=N1 | 265
C=C(N)/C(CNBr)=N/CCC | C=C.C=NC(CNBr)C(=C)N | 266
CCC1CCC(F)=N1 | C=C.FC1CCC=N1 | 280
CCN1C(=O)CNC1Cl | C=C.O=C1CNC(Cl)N1 | 367